Easiest computed reactions found for C=CC[SiH2]Cl, by partner (gas phase, no zero-point energy; reactants and products apart; ±0.7 kcal/mol)

| partner | products | barrier (kcal/mol) | reaction energy (kcal/mol) |
|---|---|---|---|
| dimethylborane | CB(C)CCC[SiH2]Cl | 4.6 | -32.3 |
| dimethylamine | CC(C[SiH2]Cl)N(C)C | 45.7 | -23.8 |
| isoprene | CC1=CCC(C[SiH2]Cl)CC1 | 29.1 | -43.5 |
| phenol | O=C1C=CC=CC1CCC[SiH2]Cl | 38.2 | -4.4 |
| cyclopentadiene | Cl[SiH2]C[C@H]1C[C@H]2C=C[C@@H]1C2 | 18.1 | -27.3 |
| pyridine | Cl[SiH2]C[C@H]1C[C@@H]2C=C[C@H]1C=N2 | 31.7 | -4.7 |
| nitrone | C=CC[SiH](Cl)ON(C)C | 12.1 | -52.6 |
| hydrogen fluoride | C=CC[SiH2]F.Cl | 30.2 | -8.4 |
| formic acid | C=CCC(O)O[SiH2]Cl | 26.6 | -24.9 |
| 2-methoxybutadiene | C=CC[SiH](Cl)C/C(=C\C)OC | 30.2 | -32.0 |